Easiest reactions found, calculated (gas phase, electronic energies; products apart; closed-shell steps only; from a machine-learned potential)

reactant: CO[C@@H]([SiH3])[C@@](C)(F)ON
product: CO/C=C(/C)ON.F[SiH3]
barrier: 28.4 ± 0.6 kcal/mol
reaction energy: -11.9 ± 0.6 kcal/mol

reactant: CO[C@@H]([SiH3])[C@@](C)(F)ON
product: CO/C=C(\C)F.NO[SiH3]
barrier: 41.4 ± 0.6 kcal/mol
reaction energy: 2.9 ± 0.6 kcal/mol

reactant: CO[C@@H]([SiH3])[C@@](C)(F)ON
product: CO[SiH2]CC(C)(F)ON
barrier: 64.3 ± 0.6 kcal/mol
reaction energy: -47.3 ± 0.6 kcal/mol

reactant: CO[C@@H]([SiH3])[C@@](C)(F)ON
product: CO/C([SiH3])=C(/C)F.NO
barrier: 73.5 ± 0.6 kcal/mol
reaction energy: 24.9 ± 0.6 kcal/mol

reactant: CO[C@@H]([SiH3])[C@@](C)(F)ON
product: C=C(F)C([SiH3])OC.NO
barrier: 73.5 ± 0.6 kcal/mol
reaction energy: 27.2 ± 0.6 kcal/mol

reactant: C[C@@H]1CN=C(N)C[Si@H]1C
product: C[C@@H]1CNC(=N)C[Si@H]1C
barrier: 44.7 ± 0.6 kcal/mol
reaction energy: 0.9 ± 0.6 kcal/mol

reactant: C[C@@H]1CN=C(N)C[Si@H]1C
product: C[C@@H]1C[N-]C([NH3+])=C[Si@H]1C
barrier: 70.6 ± 0.6 kcal/mol
reaction energy: 44.6 ± 0.7 kcal/mol

reactant: C[C@@H]1CN=C(N)C[Si@H]1C
product: C=C[Si@H](C)C[C@H](N)N=C
barrier: 76.6 ± 0.6 kcal/mol
reaction energy: 35.5 ± 0.6 kcal/mol

reactant: C[C@@H]1CN=C(N)C[Si@H]1C
product: CC(CN=C=N)[SiH](C)C
barrier: 91.4 ± 0.6 kcal/mol
reaction energy: 16.7 ± 0.6 kcal/mol

reactant: CC(C)C(C)(N)SN
product: CC(=N)C(C)C.NS
barrier: 43.5 ± 0.6 kcal/mol
reaction energy: 19.8 ± 0.6 kcal/mol

reactant: CC(C)C(C)(N)SN
product: CC(C)=C(C)N.NS
barrier: 48.0 ± 0.6 kcal/mol
reaction energy: 23.3 ± 0.6 kcal/mol

reactant: CC(C)C(C)(N)SN
product: CC(C)C(C)(N)[NH2+][S-]
barrier: 54.0 ± 2.1 kcal/mol
reaction energy: 12.9 ± 0.6 kcal/mol

reactant: CC(C)C(C)(N)SN
product: C=C(N)C(C)C.NS
barrier: 55.7 ± 0.6 kcal/mol
reaction energy: 23.8 ± 0.6 kcal/mol

reactant: CC(C)C(C)(N)SN
product: C=C(N)C(C)C.[NH3+][S-]
barrier: 73.5 ± 0.6 kcal/mol
reaction energy: 38.3 ± 0.6 kcal/mol

reactant: CC(C)C(C)(N)SN
product: CC(C)=C(C)SN.N
barrier: 77.6 ± 0.6 kcal/mol
reaction energy: 15.9 ± 0.6 kcal/mol

reactant: CC(C)C(C)(N)SN
product: CC(=N)SN.CCC
barrier: 99.7 ± 0.6 kcal/mol
reaction energy: 12.3 ± 0.6 kcal/mol

reactant: CC(C)C(C)(N)SN
product: C.CC(C)C(=N)SN
barrier: 100.0 ± 0.6 kcal/mol
reaction energy: 10.6 ± 0.6 kcal/mol

reactant: CC[SiH2]N1CC1C
product: CC[SiH2]N=C(C)C
barrier: 64.1 ± 2.1 kcal/mol
reaction energy: -17.4 ± 0.5 kcal/mol

reactant: CC[SiH2]N1CC1C
product: CC[SiH2][NH+]1[CH-]C1C
barrier: 67.0 ± 0.5 kcal/mol
reaction energy: 50.9 ± 0.5 kcal/mol

reactant: CC[SiH2]N1CC1C
product: C=CCN[SiH2]CC
barrier: 67.5 ± 0.5 kcal/mol
reaction energy: -7.5 ± 0.5 kcal/mol

reactant: CC[SiH2]N1CC1C
product: CCC/N=[SiH]/CC
barrier: 68.0 ± 2.1 kcal/mol
reaction energy: 9.0 ± 0.5 kcal/mol

reactant: CC[SiH2]N1CC1C
product: C=C.C=N[SiH2]CC
barrier: 86.7 ± 0.5 kcal/mol
reaction energy: 19.9 ± 0.5 kcal/mol